Easiest reactions found, calculated (gas phase, no zero-point energy; ±0.6 kcal/mol)

C=CC(/C=N/C)=N/N

| product | reaction energy (kcal/mol) | barrier (kcal/mol) |
|---|---|---|
| C=C/C(=C/NC)N=N | +5.4 | 11.3 |
| C=C=C(/C=N/C)NN | +24.1 | 76.8 |

* * *

C/C=C/C(=O)N(C)C

| product | reaction energy (kcal/mol) | barrier (kcal/mol) |
|---|---|---|
| CC1C=C(N(C)C)O1 | +34.4 | 54.4 |
| C=C/C=C(\O)N(C)C | +20.9 | 71.1 |
| CC=C=C([O-])[NH+](C)C | +55.3 | 74.0 |